Isomers, calculated energies in kcal/mol (electronic energies, gas phase; best shapes found; from a machine-learned potential, ±0.6 kcal/mol)

| isomer | energy |
|---|---|
| C=N/C=C(\CO)CCS | 0 |
| C=NOCC(=C)CCS | 31 |
| C=C(CCS)CCN=O | 35 |
| [CH]NOCC(=C)CCS | 72 |

| isomer | energy |
|---|---|
| CNC[C@H](C)[C@@H](C)S | 0 |
| CCC(C)SCNC | 0 |
| CCC(C)[NH+](C)C[S-] | 19 |